Computed barriers for different R in [R]C(=C)COC=CC ([3,3] sigmatropic shift) (electronic energies, gas phase; lowest routes found)

R = oxiranyl: C=C(CO/C=C/C)C1CO1 → C=C(C[C@H](C)C=O)[C@H]1CO1

| R | barrier (eV) | reaction energy (eV) |
|---|---|---|
| H | 1.30 ± 0.01 | -0.79 ± 0.01 |
| dimethylphosphino | 1.32 ± 0.03 | -0.76 ± 0.03 |
| methoxycarbonyl | 1.49 ± 0.02 | -0.77 ± 0.02 |
| amino | 1.56 ± 0.02 | -0.76 ± 0.02 |
| oxiranyl | 1.60 ± 0.02 | -0.72 ± 0.02 |